[R]CN=C=S with methanethiol (addition): computed barriers for 13 substituents R (gas phase, electronic energies; relative to separate molecules; lowest routes found; machine-learned potential)

R = 4-aminophenyl: CS.Nc1ccc(CN=C=S)cc1 → CS/C(S)=N\Cc1ccc(N)cc1

barrier, kcal/mol
CS.N#CCCN=C=S → CS/C(S)=N\CCC#N: 30.7 ± 0.7
C=CCN=C=S.CS → C=CC/N=C(/S)SC: 31.5 ± 0.6
C#CCN=C=S.CS → C#CC/N=C(/S)SC: 30.2 ± 0.6
CS.Nc1ccc(CN=C=S)cc1 → CS/C(S)=N\Cc1ccc(N)cc1: 31.4 ± 0.9
CS.S=C=NCC1CCC1 → CS/C(S)=N\CC1CCC1: 31.0 ± 0.7
CS.S=C=NCBr → CS/C(S)=N\CBr: 29.5 ± 0.5
CN=C=S.CS → C/N=C(/S)SC: 30.9 ± 0.4
CN(C)CN=C=S.CS → CS/C(S)=N\CN(C)C: 32.5 ± 0.7
CS.FCCN=C=S → CS/C(S)=N\CCF: 30.6 ± 0.6
CS.[SiH3]CN=C=S → CS/C(S)=N\C[SiH3]: 30.3 ± 0.5
CC(C)(C)CN=C=S.CS → CS/C(S)=N\CC(C)(C)C: 31.3 ± 0.7
CS.OCN=C=S → CS/C(S)=N\CO: 30.9 ± 0.5
CS.S=C=NCc1ccccc1 → CS/C(S)=N\Cc1ccccc1: 31.2 ± 0.9